Computed reactions and barriers (gas phase, electronic energies; relative to the pair in contact; products in contact; ±0.5 kcal/mol)

reactant: C=[CH:1]C(=O)CC#CC.[OH-:2]
product: C=[C:1]=C([O-])CC#CC.[OH2:2]
bonds: broken C1–H3; formed H3–O2
barrier: 4 kcal/mol
reaction energy: -3 kcal/mol

reactant: CC#CCC(=O)C=[CH2:1].[OH-:2]
product: CC#CCC(=O)C=[CH-:1].[OH2:2]
bonds: broken C1–H3; formed H3–O2
barrier: 9 kcal/mol
reaction energy: 6 kcal/mol

reactant: C=CC(=O)CC#[C:1]C.[OH-:2]
product: C=CC(=O)C/[C-]=[C:1](/C)[OH:2]
bonds: formed C1–O2
barrier: 11 kcal/mol
reaction energy: -7 kcal/mol